Isomers, calculated energies in kcal/mol (gas phase, no zero-point energy; best shapes found; machine-learned potential, ±0.5 kcal/mol)

C/C=C(\C)CBCl  0
C[C@H]1BC[C@@]1(C)Cl  33
BCC(C)(Cl)C=C  39

S=C1CCCOC1  0
SCC1=CCCO1  0
SC1=CCCOC1  1
C1C[C@H]2S[C@H]2CO1  1
C=C(S)CCC=O  2
C=C/C=C(/S)CO  12